Easiest reactions found, calculated (electronic energies, gas phase; reactants and products apart; closed-shell steps only; from a machine-learned potential)

**Nc1ccccc1.O=C/C=C\c1ccncc1**
- NC1=C[C@H]2C=C[C@@H]1[C@@H](C=O)[C@H]2c1ccncc1: activation energy 1.49 ± 0.05 eV, energy change 0.10 ± 0.05 eV  ([4+2] cycloaddition)

* * *

**CC#CCN.P**
- C/C(P)=C\CN: activation energy 2.22 ± 0.02 eV, energy change -1.46 ± 0.02 eV  (addition)
- C/C=C(/P)CN: activation energy 2.25 ± 0.02 eV, energy change -1.46 ± 0.02 eV  (addition)
- CC#CCNP.[H][H]: activation energy 2.63 ± 0.02 eV, energy change 0.40 ± 0.02 eV

* * *

**CC(C)(C)CN.NO**
- CC(C)(C)C=N.[H][H].[NH3+][O-]: activation energy 3.04 ± 0.02 eV, energy change 2.33 ± 0.02 eV  (loss of hydrogen)
- CC(C)(CN)CO.N: activation energy 3.35 ± 0.09 eV, energy change -1.72 ± 0.02 eV

* * *

**C=CC(=C)C.C=CC=O**
- CC1=CCC(C=O)CC1: activation energy 0.73 ± 0.02 eV, energy change -1.83 ± 0.02 eV  ([4+2] cycloaddition)
- CC1=CCCC(C=O)C1: activation energy 0.73 ± 0.02 eV, energy change -1.83 ± 0.02 eV  ([4+2] cycloaddition)
- C=CC1(C)CCC=CO1: activation energy 0.98 ± 0.02 eV, energy change -1.12 ± 0.02 eV  ([4+2] cycloaddition)
- C=C(C)C1CCC=CO1: activation energy 0.98 ± 0.02 eV, energy change -1.12 ± 0.02 eV  ([4+2] cycloaddition)
- C=C(C)C1CC=COC1: activation energy 1.19 ± 0.02 eV, energy change -1.03 ± 0.02 eV  ([4+2] cycloaddition)
- C=CC(=C)CC(O)C=C: activation energy 1.37 ± 0.02 eV, energy change -0.43 ± 0.02 eV  (addition)
- C=CC(=C)CC(C)C=O: activation energy 1.47 ± 0.02 eV, energy change -0.95 ± 0.02 eV  (addition)